Calculated relative energies of isomers, kcal/mol (gas phase, electronic energies; best shapes found; machine-learned potential, ±0.7 kcal/mol)

C/C(=N/S)C(=O)CON < CC(=N/S)/C(O)=C/ON < C/C(=N/S)[C@H](O)[C@@H]1NO1
0.0, 6.6, 8.3

CC(C)/C=C(\N)COC=O < CC(C)/C=C(/N)COC=O < CC(C)C1=C(N)COCO1 < CC(C)C1OCOCC1=N < COCOC(C#N)C(C)C < CC(C)=CC(=N)COCO < CC(C)COCOCC#N
0.0, 1.9, 14.8, 15.3, 17.4, 20.6, 21.9